Lowest calculated barriers found (electronic energies, gas phase; relative to separate molecules; products apart, ions in contact; closed-shell steps only; machine-learned potential)

**C=CCN(C)F**

| product | barrier (kJ/mol) | reaction energy (kJ/mol) |
|---|---|---|
| C=C/C=N/C.F | 189 ± 2 | -155 ± 2 |
| C=CCN=C.F | 195 ± 2 | -123 ± 2 |
| C=C/C=N\C.F | 198 ± 2 | -139 ± 2 |
| C=CC.C=NF | 213 ± 2 | 48 ± 2 |
| C=CN(C)CF | 257 ± 2 | -187 ± 2 |
| C=CF.C=NC | 259 ± 9 | -76 ± 2 |
| CN1CC1CF | 269 ± 9 | -124 ± 2 |

* * *

**CC[C@H](F)[C@H](S)NC**

| product | barrier (kJ/mol) | reaction energy (kJ/mol) |
|---|---|---|
| CC[C@H](F)[C@H]([S-])[NH2+]C | 108 ± 2 | 54 ± 2 |
| CCC(F)/C=N\C.S | 170 ± 2 | 83 ± 2 |
| C=CC.CNC=S.F | 365 ± 2 | 81 ± 2 |

* * *

**C/C=C(\Br)[BH2-]/[NH+]=c1/[nH]cc(Br)s1**

| product | barrier (kJ/mol) | reaction energy (kJ/mol) |
|---|---|---|
| C/C=C(\Br)BNC1NC=C(Br)S1 | 131 ± 4 | -61 ± 4 |
| CCC1(Br)[BH2-][NH+]1c1ncc(Br)s1 | 147 ± 4 | 24 ± 4 |
| C/C=C(\Br)[BH2-]NC1=NCC(Br)=[S+]1 | 266 ± 4 | 150 ± 4 |

* * *

**O=C(O)OCO.O=C(O)OCS**

| product | barrier (kJ/mol) | reaction energy (kJ/mol) |
|---|---|---|
| O=C(O)OCOC(O)(O)OCS | 188 ± 4 | 41 ± 4 |

* * *

**CC1=CCC1(C)CCOO**

| product | barrier (kJ/mol) | reaction energy (kJ/mol) |
|---|---|---|
| C=C/C(C)=C(/C)CCOO | 163 ± 2 | -28 ± 2 |
| C=C/C(C)=C(\C)CCOO | 166 ± 2 | -28 ± 2 |
| C.CC1=CC=C1CCOO | 403 ± 9 | 227 ± 2 |

* * *

**C=COC(=O)C(=O)CN**

| product | barrier (kJ/mol) | reaction energy (kJ/mol) |
|---|---|---|
| C#C.NCC(=O)C(=O)O | 260 ± 3 | 113 ± 3 |

* * *

**CC(C)[C@H](C)C[C@H](C)O**

| product | barrier (kJ/mol) | reaction energy (kJ/mol) |
|---|---|---|
| C=CCC(C)C(C)C.O | 290 ± 2 | 61 ± 2 |
| C/C=C/C(C)C(C)C.O | 291 ± 2 | 49 ± 2 |
| CC(C)C(C)C.CC=O | 369 ± 2 | 53 ± 2 |

* * *

**C/[O+]=C\CC(C)(C)C**

| product | barrier (kJ/mol) | reaction energy (kJ/mol) |
|---|---|---|
| C/[O+]=C(\C)C(C)(C)C | 188 ± 1 | -56 ± 1 |
| COC(C)C[C+](C)C | 192 ± 1 | 40 ± 1 |

* * *

**CCC1(CCl)COC1**

| product | barrier (kJ/mol) | reaction energy (kJ/mol) |
|---|---|---|
| C=C(CC)CCl.C=O | 288 ± 9 | 41 ± 2 |
| C=C(CC)COCCl | 308 ± 9 | -9 ± 2 |
| CC/C(=C/Cl)COC | 422 ± 2 | 5 ± 2 |

* * *

**C=CC(C)(C)/C(Cl)=C/C**

| product | barrier (kJ/mol) | reaction energy (kJ/mol) |
|---|---|---|
| C=C[C@]1(Cl)[C@H](C)C1(C)C | 244 ± 3 | 32 ± 3 |
| C[C@H]1C[C@@H]2C(C)(C)[C@]12Cl | 254 ± 9 | 42 ± 3 |
| C=C[C@]1(Cl)[C@@H](C)C1(C)C | 269 ± 3 | 30 ± 3 |
| C#C.CCC(Cl)=C(C)C | 296 ± 3 | 157 ± 3 |
| CC#CCl.CC=C(C)C | 321 ± 3 | 172 ± 3 |
| C=C[C@]1(C)C[C@]1(Cl)CC | 344 ± 9 | 27 ± 3 |
| C/C=C(\Cl)[C@]1(C)C[C@@H]1C | 352 ± 9 | 10 ± 3 |

* * *

**C=C=C(OCl)C(=O)[C@H]1O[C@@H]1Cl**

| product | barrier (kJ/mol) | reaction energy (kJ/mol) |
|---|---|---|
| C=C(Cl)C(=O)C(=O)[C@H]1O[C@@H]1Cl | 122 ± 9 | -266 ± 3 |
| C#CC(=O)C(=O)[C@H]1O[C@@H]1Cl.Cl | 131 ± 9 | -127 ± 3 |
| C=C=C(OCl)C(=O)C(Cl)C=O | 207 ± 9 | -74 ± 3 |
| C=C=C(OCl)C(=O)CC(=O)Cl | 230 ± 9 | -137 ± 3 |

* * *

**COC([O-])C(F)(F)F**

| product | barrier (kJ/mol) | reaction energy (kJ/mol) |
|---|---|---|
| COC=O.F[C-](F)F | 96 ± 2 | 94 ± 2 |
| COC1OC1(F)F.[F-] | 179 ± 2 | 80 ± 2 |
| COC(=O)C(F)F.[F-] | 303 ± 2 | -22 ± 2 |
| F.O=CC(F)(F)C[O-] | 328 ± 3 | 32 ± 2 |
| F[C-](F)F.OC1CO1 | 365 ± 2 | 204 ± 2 |